Calculated start, saddle point and product (gas phase, electronic energies; ±0.02 eV)

C=C=C(O)OC(O)=S → C=CC(=O)O.O=C=S

Start (Å)
C 0.334 2.028 -1.238
C -0.022 0.816 -0.905
C -0.441 -0.381 -0.571
O -0.410 -1.454 -1.390
O -0.966 -0.661 0.676
C -0.125 -0.844 1.749
O 1.125 -0.455 1.567
S -0.692 -1.487 3.116
H 1.351 2.377 -1.111
H -0.382 2.724 -1.656
H -0.914 -2.155 -0.967
H 1.216 -0.038 0.691

Saddle point (Å), 0.42 eV above the start
C 0.592 1.730 -1.264
C 0.489 0.581 -0.601
C -0.469 -0.403 -0.497
O -0.895 -1.100 -1.531
O -0.878 -0.875 0.662
C -0.067 -0.732 1.895
O 1.043 -0.150 1.719
S -0.746 -1.384 3.207
H 1.518 2.289 -1.260
H -0.247 2.172 -1.787
H -1.373 -1.875 -1.199
H 1.108 0.219 0.618

Product (Å), -2.91 eV from the start
C 0.655 1.389 -1.720
C 0.468 0.616 -0.649
C -0.625 -0.368 -0.544
O -1.405 -0.437 -1.641
O -0.817 -1.059 0.428
C 0.521 -0.816 3.142
O 1.354 -0.236 2.586
S -0.586 -1.592 3.918
H 1.469 2.097 -1.753
H -0.001 1.324 -2.575
H -2.068 -1.112 -1.449
H 1.108 0.663 0.219

Changing bonds at start, saddle and product (Å; atoms numbered as listed): O5–C6 1.38, 1.48, 3.04; O7–H12 0.97, 1.16, 2.54; C2–H12 2.19, 1.42, 1.08


C[C@@H](O)[C@H](O)[SiH](N)N → C/C=C\O.N[SiH](N)O

Start (Å)
C -2.196 -0.047 -0.189
C -1.114 -0.846 -0.874
O -0.752 -0.138 -2.067
C 0.146 -1.036 -0.027
O -0.202 -1.553 1.261
Si 1.258 0.503 0.041
N 2.104 0.243 1.520
N 0.602 2.070 0.198
H -2.505 -0.553 0.722
H -3.052 0.053 -0.853
H -1.835 0.947 0.065
H -1.523 -1.825 -1.143
H -0.199 -0.709 -2.604
H 0.753 -1.801 -0.538
H 0.252 -1.023 1.922
H 2.065 0.521 -1.196
H 2.544 -0.647 1.695
H 2.683 0.990 1.868
H 0.073 2.318 1.018
H 0.231 2.522 -0.620

Saddle point (Å), 1.46 eV above the start
C -2.333 -0.494 -0.296
C -1.018 -1.087 -0.634
O -0.236 0.462 -1.653
C -0.013 -1.231 0.336
O -0.379 -1.028 1.667
Si 1.021 0.460 -0.288
N 1.954 0.275 1.249
N 0.449 2.013 0.121
H -2.907 -1.256 0.238
H -2.873 -0.183 -1.183
H -2.199 0.343 0.386
H -0.947 -1.680 -1.533
H 0.154 0.185 -2.486
H 0.670 -2.067 0.171
H 0.371 -0.520 2.033
H 2.098 0.122 -1.258
H 2.675 -0.435 1.219
H 2.389 1.122 1.587
H 0.685 2.499 0.967
H -0.226 2.489 -0.446

Product (Å), -1.29 eV from the start
C -2.810 -1.775 -0.130
C -1.401 -2.002 -0.575
O -0.177 1.290 -0.797
C -0.323 -1.695 0.151
O -0.404 -1.157 1.398
Si 1.381 1.436 -0.361
N 1.701 0.840 1.233
N 1.639 3.111 -0.450
H -3.324 -2.720 0.047
H -3.378 -1.237 -0.889
H -2.831 -1.199 0.793
H -1.223 -2.476 -1.531
H -0.544 0.401 -0.851
H 0.679 -1.886 -0.222
H 0.362 -0.568 1.514
H 2.248 0.585 -1.204
H 2.600 0.408 1.385
H 1.474 1.440 2.012
H 2.512 3.530 -0.184
H 1.154 3.659 -1.139

Bond lengths, start to saddle to product (Å; atoms in order): C2–O3 1.43, 2.01, 3.52; C4–Si6 1.90, 2.08, 3.60; O3–Si6 2.98, 1.86, 1.62


N=C(CN)C1=CCNC1 → [NH-]/C(CN)=C1/CC=[NH+]C1 ([1,2] hydrogen shift)

Start (Å)
N 2.361 -0.098 -0.408
C 1.270 0.326 0.117
C 1.208 1.518 1.049
N 0.309 2.552 0.541
C 0.045 -0.416 -0.179
C -1.188 -0.177 0.284
C -2.148 -1.212 -0.210
N -1.381 -1.914 -1.246
C 0.052 -1.641 -1.048
H 3.140 0.491 -0.113
H 2.237 1.862 1.204
H 0.825 1.186 2.015
H 0.319 3.351 1.159
H 0.624 2.874 -0.364
H -1.469 0.650 0.917
H -3.054 -0.767 -0.628
H -2.461 -1.862 0.619
H -1.573 -2.903 -1.247
H 0.590 -2.455 -0.546
H 0.557 -1.463 -1.996

Saddle point (Å), 2.44 eV above the start
N 2.380 -0.305 -0.218
C 1.253 0.225 0.169
C 1.208 1.389 1.142
N 0.225 2.408 0.763
C 0.046 -0.319 -0.315
C -1.275 -0.123 0.155
C -2.132 -1.032 -0.557
N -1.387 -1.791 -1.359
C 0.066 -1.575 -1.150
H 3.160 0.216 0.176
H 2.228 1.780 1.225
H 0.928 1.008 2.128
H 0.328 3.219 1.359
H 0.410 2.713 -0.183
H -1.641 0.786 0.611
H -3.207 -1.082 -0.524
H -1.685 -1.039 0.939
H -1.736 -2.660 -1.725
H 0.499 -2.438 -0.616
H 0.595 -1.481 -2.098

Product (Å), 2.05 eV from the start
N 2.374 -0.386 -0.212
C 1.242 0.147 0.213
C 1.229 1.301 1.196
N 0.244 2.328 0.826
C 0.033 -0.359 -0.244
C -1.352 -0.176 0.291
C -2.134 -1.062 -0.590
N -1.386 -1.763 -1.360
C 0.071 -1.535 -1.160
H 3.161 0.150 0.143
H 2.250 1.689 1.262
H 0.961 0.927 2.188
H 0.365 3.146 1.409
H 0.423 2.617 -0.127
H -1.747 0.845 0.273
H -3.210 -1.169 -0.627
H -1.554 -0.534 1.324
H -1.759 -2.441 -2.008
H 0.496 -2.467 -0.754
H 0.555 -1.357 -2.124

Changing bonds at start, saddle and product (Å; atoms numbered as listed): C7–H17 1.10, 1.56, 2.07; C6–H17 2.14, 1.27, 1.11